Loss of methanethiol, calculated reaction energy (electronic energies, gas phase; products apart; closed-shell steps only; ±3 kJ/mol)

(reaction energy; kJ/mol)
- CC(O)(CF)CS → CC(=O)CF.CS: 62
- CSC(C)(/N=C\O)C(C)(C)N → C/C(=N\C=O)C(C)(C)N.CS: 64
- CC/C(=N/[SiH3])N(C)CS → C=N/C(CC)=N\[SiH3].CS: 81
- CCC(CC)(CN)SC → C/C=C(\CC)CN.CS: 87
- CCC(CC)(CN)SC → C/C=C(/CC)CN.CS: 92
- CC[C@@H]1/C(=N/C)C[C@]1(C)SC → C=C1C/C(=N\C)C1CC.CS: 116
- C=C=C(N=N)SC → C=C=[C-][N+]#N.CS: 120